Hydrogen transfer between molecules: 5 computed examples (electronic energies, gas phase; relative to the pair in contact; products in contact; from a machine-learned potential, ±2 kJ/mol)

(barrier, reaction energy; kJ/mol)
C=CCCN=C.C[O-] → CO.[CH-]=CCCN=C: 61, 60
C=NC.[O-]O → C=N[CH2-].OO: 41, 21
C=NCOC(C)=O.[F-] → C=NCOC(=C)[O-].F: 15, 12
C/N=C/C=O.[N-]=[N+]=[N-] → C=N/C=C/[O-].[N-]=[N+]=N: 76, 29
C=NCC.C[O-] → CO.[CH-]=NCC: 33, 31